Calculated relative energies of isomers, kcal/mol (gas phase, no zero-point energy; best shapes found)

| isomer | energy |
|---|---|
| C=C/C(C)=C/C(C)=N | 0 |
| C=C/C(C)=C\C(C)=N | 0 |
| CC(=N)C1CC=C1C | 9 ± 1 |
| C[C@@]12CC[C@@H]1C(=N)C2 | 13 ± 1 |
| C=C=CC/C=C(\C)N | 21 ± 1 |

| isomer | energy |
|---|---|
| CC(=O)N1[C@H](C#N)[C@@H]1C=N | 0 |
| C/C([O-])=N/C(C#[NH+])=C/C=N | 33 ± 1 |
| CC(=O)N1C(=C=N)C1C=N | 37 ± 1 |
| C/C([O-])=N/C(C#[NH+])=C\C=N | 39 ± 1 |
| C/C(O)=[N+]1/[C-](C#N)C1C=N | 47 ± 1 |
| CC1=[N+]2[C-](C(=N)O1)C2C=N | 60 ± 1 |

| isomer | energy |
|---|---|
| C[C@@H]1C=C2CCC[C@H]2O1 | 0 |
| CC=C=C1CCCC1O | 16 ± 1 |
| CC=C=C(C=O)CCC | 18 ± 1 |
| C=CCC(/C=C\C)=C/O | 19 ± 1 |
| C=CC(O)C(=C)/C=C/C | 22 ± 1 |
| CCC#CCCCC=O | 23 ± 1 |
| CC=C=CCCCC=O | 25 ± 1 |
| C/C=C/[C@@]12C[C@@H]1C[C@@H]2O | 31 ± 1 |

| isomer | energy |
|---|---|
| CCN=C=NC(=O)Br | 0 |
| CC(C#N)OC(=N)Br | 1 ± 1 |
| CC1N=C1NC(=O)Br | 15 ± 1 |
| CC1N/C1=N/C(=O)Br | 22 ± 1 |
| CC1N=C1/N=C(/O)Br | 34 ± 1 |

| isomer | energy |
|---|---|
| CB1CO[C@@H](N)O[C@H]1NN | 0 |
| CB(CO)C(NN)OC=N | 6 ± 1 |
| CB(COC=N)C(O)NN | 7 ± 1 |

| isomer | energy |
|---|---|
| C=C(C)/C=N\S | 0 |
| C=C(C)/C=[NH+]/[S-] | 0 |
| CC(C)=CN=S | 7 ± 2 |
| CC(C)=C=NS | 8 ± 2 |